[3,3] sigmatropic shift, calculated reaction energy (gas phase, no zero-point energy; closed-shell steps only)

(reaction energy; eV)
C=N[C@@H](CC)[C@@](C)(CC)N=C | CC/C=N/CC/N=C(\C)CC | -0.52 ± 0.03
C=NCC(O)(CF)C(=C)C | C=NCC/C(C)=C(/O)CF | -0.07 ± 0.03
C=C1NC(=O)CS1 | C=C1NC(=S)CO1 | +0.71 ± 0.02
C=CC(C)C(=N)C#CF | C/C=C/CC(F)=C=C=N | -0.63 ± 0.03
C#CC1CCC(=O)O1 | O=C1CCC=C=CO1 | +0.69 ± 0.01
CC#CN(CO)OC(=O)SC | CSC(=O)OC(C)=C=NCO | -1.74 ± 0.03
C=C(C)C1(F)OC(P)=[O+][BH-]1C | CBOC1(P)CC(C)=C(F)O1 | -0.31 ± 0.03
O=C(/N=C/Cl)O/C(=C/O)CCl | O=C=N[C@@H](Cl)[C@H](O)C(=O)CCl | -0.76 ± 0.03
O=C(/N=N/CF)C(O)N=S | O=C=NN(CF)S/N=C\O | -1.33 ± 0.09
C=C=NCC(C)=C=O | C=C(C)C(=O)CC#N | -1.58 ± 0.02
C=NCC(O)(CF)C(=C)C | C=NCC/C(C)=C(\O)CF | -0.15 ± 0.03
C=CC(O)OC(=C)C | CC(=O)CC/C=C/O | -0.76 ± 0.01